Isomers by computed energy, eV (electronic energies, gas phase; best shapes found; ±0.02 eV)

isomer,energy
CC1CN=CC1=O,0.00
C=C1CNCC1=O,0.45
C=C(C)C(=O)C=N,0.62
C=C1CNC=C1O,0.75
CC1C=[NH+]C=C1[O-],0.94
CC1=C([O-])C=[NH+]C1,1.15